Easiest reactions found, calculated (gas phase, no zero-point energy; products apart; closed-shell steps only; from a machine-learned potential)

reaction, barrier, reaction energy (kJ/mol)
N[C@@H]1C[C@@H](F)[SiH2]1 -> N=CCC(F)[SiH3] | 235 ± 9 | -10 ± 2
S=C1O[C@@H]2C[C@]12CCl -> O=CCC(=C=S)CCl | 101 ± 2 | -67 ± 2
CCC1=C(OC)CNC1CCl -> C=C1NCC(OC)=C1CC.Cl | 247 ± 3 | 35 ± 3
CCC1=C(OC)CNC1CCl -> CCC1=C(OC)[CH-][NH2+]C1CCl | 310 ± 3 | 186 ± 3
CCC1=C(OC)CNC1CCl -> CC[C@@]12[C@H](CCl)N[C@@H]1[C@@H]2OC | 318 ± 3 | 130 ± 3
CCC1=C(OC)CNC1CCl -> CC[C@@H]1[C@@H](CCl)N=C[C@H]1OC | 325 ± 3 | -20 ± 3